Computed reactions, easiest found (electronic energies, gas phase; products apart; ±2 kJ/mol)

Reactions of CC(C)CSC(O)P

| product | barrier (kJ/mol) | reaction energy (kJ/mol) |
|---|---|---|
| CC(C)CS.O=CP | 210 | 64 |
| CC(C)CSC=P.O | 214 | 34 |
| CC(C)CS.OC=P | 235 | 73 |
| C=C(C)C.OC(P)S | 314 | 100 |